Loss of methanol, calculated barrier (gas phase, no zero-point energy; closed-shell steps only; ±3 kJ/mol)

(barrier; kJ/mol)
- COC/C(N)=C(/N)O → C=C(N)C(N)=O.CO: 101
- CC/C(NOC)=C(\O)CCP → CCC(=N)/C(O)=C/CP.CO: 159
- COC(O)OC(=O)C#N → CO.N#CC(=O)OC=O: 186
- COCOC(C)=[NH2+] → CC1=[NH+]CO1.CO: 297
- COCOC(=[NH2+])CCCl → CO.ClCCC1=[NH+]CO1: 303
- CC(C)C(N)(O)CO → CC(C)C(N)=O.CO: 350